Lowest calculated barriers found (gas phase, no zero-point energy; reactants and products apart; closed-shell steps only; from a machine-learned potential, ±3 kJ/mol)

product, barrier, reaction energy (kJ/mol)

C=C[SiH3].c1ccncc1
[SiH3][C@@H]1C[C@H]2C=C[C@@H]1N=C2	114	-17
[SiH3][C@@H]1C[C@H]2C=C[C@@H]1C=N2	116	-16
[SiH3][C@@H]1C[C@@H]2C=C[C@H]1C=N2	122	-17
C=C[SiH2]C1C=CCN=C1	176	6
[SiH3]C1CC2C=CN1C=C2	178	71
C=C[SiH2]C1C=CCC=N1	186	8
[SiH2]=CCC1C=CC=CN1	216	110
[SiH2]=CCC1CC=CC=N1	238	108
C=C([SiH3])C1C=CCC=N1	239	34
[SiH2]=CCC1C=CC=NC1	240	114

C[C@@H]1O[C]N2S[C@@]12N
CC(OC#N)C(N)=S	41	-245

C=Cc1cccs1.C=[N+]=[N-]
c1csc(C2CCN=N2)c1	58	-141
c1csc(C2CN=NC2)c1	68	-140
C=CC1=C[C@@H]2N=NC[C@@H]2S1	96	-80
C=C[C@@]12N=NC[C@@H]1C=CS2	101	-62
C=C[C@@]12CN=N[C@@H]1C=CS2	104	-57
C=CC1=C[C@@H]2CN=N[C@@H]2S1	105	-79
C=NN1CC1c1cccs1	127	-11

C=CCC(=O)/C(C)=C(/C)S
C=CC/C(O)=C(\C)C(C)=S	11	-9
C=C1C(=O)C[C@@H](C)[C@]1(C)S	215	-73
C/C(S)=C(\C)C1C=CCO1	315	29

NCC(O)CF
C=C(O)CN.F	283	31
CC(=O)CN.F	290	-10
[NH3+]C[C-](O)CF	290	269
NC/C=C\F.O	312	68
F.OC1CNC1	319	105
NC/C=C/F.O	321	69
N/C=C/CF.O	330	44
CF.NCC=O	406	77
CN.O=CCF	406	90

C=CC(=C)C.FB(F)F
C=CC(C)(F)CB(F)F	130	77
C=C(C)C(F)CB(F)F	139	81
C/C(=C/CF)CB(F)F	149	89
C=CC(C)(CF)B(F)F	195	111
C=C(C)/C=C\B(F)F.F	225	133
C=C(C)C(=C)B(F)F.F	238	127
C/C(=C\CB(F)F)CF	268	92

CC(=O)C(C)CN
C/C=C(\C)O.C=N	195	143
C/C(O)=C(\C)CN	216	31
C=C(C)C(C)=O.N	254	50
C=CC.CC(N)=O	282	28
C=CCN.CC=O	373	134
C.CC(=C=O)CN	378	114
C=N.CCC(C)=O	419	94

C=NC1[S+]=C1O[BH-]1PC1=C
C=N[C@@H]1S[C@H]1OB1PC1=C	99	-146
C=N[C@@H]1S[C@]12OBPC2=C	118	-270